Loss of hydrogen bromide, calculated reaction energy (electronic energies, gas phase; products apart; machine-learned potential, ±2 kJ/mol)

(reaction energy; kJ/mol)
- CC(C)C#CC(P)(Br)Br → Br.CC(C)C#CC(=P)Br: +42
- O[C@@H]1CC=C(F)[C@H]1Br → Br.OC1C=CC(F)=C1: +88
- CC1=NC(Br)OC1 → Br.Cc1cocn1: +12
- O[C@@H]1CC=C(F)[C@H]1Br → Br.OC1=CC(F)=CC1: +57
- CC(Br)C1C=C1 → Br.C=CC1C=C1: +96
- O=P(O)(O)OP(=O)(O)OCBr → Br.O=P1(O)OCOP(=O)(O)O1: +61